Calculated reactions, lowest barriers found (electronic energies, gas phase; reactants and products apart; machine-learned potential)

O=C=NCS.[SiH4]
1. O=CN([SiH3])CS; Ea = 133 ± 2 kJ/mol   reaction energy -143 ± 2 kJ/mol  (addition)
2. [SiH3]O/C=N/CS; Ea = 157 ± 2 kJ/mol   reaction energy -129 ± 2 kJ/mol  (addition)

* * *

CCc1cooc1=O.FC1=CC(Cl)O1
1. C/C=C1/C(=O)OO[C@H]1[C@@]1(F)C[C@H](Cl)O1; Ea = 164 ± 4 kJ/mol   reaction energy -137 ± 4 kJ/mol  (addition)
2. CCC1=C2OO[C@H]1[C@@H]1[C@H](Cl)O[C@]1(F)O2; Ea = 263 ± 4 kJ/mol   reaction energy +150 ± 4 kJ/mol  ([4+2] cycloaddition)
3. CCC1=COO[C@]1(O)[C@]1(F)C=C(Cl)O1; Ea = 265 ± 4 kJ/mol   reaction energy +8 ± 4 kJ/mol  (addition)

* * *

CC(=O)NC[Si](C)(C)Cl
1. [CH2-]/[NH+]=C(/C)O[Si](C)(C)Cl; Ea = 188 ± 3 kJ/mol   reaction energy +151 ± 3 kJ/mol  ([1,4] shift of a group)
2. C/C(O)=N\C[Si](C)(C)Cl; Ea = 212 ± 3 kJ/mol   reaction energy +65 ± 3 kJ/mol  ([1,3] hydrogen shift)
3. C=C(O)NC[Si](C)(C)Cl; Ea = 292 ± 3 kJ/mol   reaction energy +117 ± 3 kJ/mol  ([1,3] hydrogen shift)
4. C[C@]1(O)C[Si@@](C)(Cl)CN1; Ea = 315 ± 3 kJ/mol   reaction energy +73 ± 3 kJ/mol
5. C.C[Si](C)(Cl)CN=C=O; Ea = 374 ± 3 kJ/mol   reaction energy +84 ± 3 kJ/mol  (loss of methane)

* * *

F.O=C=NCc1ccc(C(F)(F)F)cc1
1. O/C(F)=N/Cc1ccc(C(F)(F)F)cc1; Ea = 155 ± 4 kJ/mol   reaction energy +9 ± 4 kJ/mol  (addition)
2. O=C=NCC1(F)C=CC(C(F)(F)F)=CC1; Ea = 251 ± 5 kJ/mol   reaction energy +70 ± 4 kJ/mol  (addition)
3. O=C=NCC1=CCC(F)(C(F)(F)F)C=C1; Ea = 275 ± 5 kJ/mol   reaction energy +84 ± 4 kJ/mol  (addition)

* * *

B.O=C=NCBr
1. BO/C=N/CBr; Ea = 16 ± 2 kJ/mol   reaction energy -167 ± 2 kJ/mol  (addition)

* * *

O=C=NCCCl.[SiH4]
1. O=CN([SiH3])CCCl; Ea = 134 ± 2 kJ/mol   reaction energy -135 ± 2 kJ/mol  (addition)
2. [SiH3]O/C=N/CCCl; Ea = 158 ± 2 kJ/mol   reaction energy -130 ± 2 kJ/mol  (addition)
3. O/C([SiH3])=N/CCCl; Ea = 303 ± 2 kJ/mol   reaction energy -30 ± 2 kJ/mol  (addition)